Isomers by computed energy, kJ/mol (gas phase, electronic energies; best shapes found)

isomer,energy
C=C(COC)/C(C#CC)=N/C,0
C=NC(=C=CC)C(=C)COC,27 ± 3
C=C=C=C(NC)C(=C)COC,53 ± 3

---

isomer,energy
O=C/C=C\C#CC=S,0
S=CC1=C=CC=CO1,74 ± 2
C1=C[C@H]2OC3=C1[C@H]3S2,157 ± 2

---

isomer,energy
C=CN(C)C(=O)CC,0
C=CN(C)/C(O)=C\C,106 ± 2
C=CC1(O)CCN1C,131 ± 2
C/C=[N+](C)\C([O-])=C/C,170 ± 2

---

isomer,energy
CC1CCSC1(C)C,0
C[C@H]1SC(C)(C)[C@@H]1C,47 ± 2
C[C@H]1C[C@@](C)(S)[C@@H]1C,81 ± 2
C=CC(C)C(C)(C)S,85 ± 2

---

isomer,energy
C=C(C)/C=C/NC,0
C=C(C)/C=C\NC,11 ± 2
C=C(C)C/C=N\C,20 ± 2
CNC1C=C(C)C1,61 ± 2

---

isomer,energy
C[C@H]1C=C(Br)C(=O)[C@@H]1Cl,0
C=CC(Cl)C(=O)C(=C)Br,104 ± 3
C=C/C(Cl)=C(\O)C(=C)Br,121 ± 3
O=C=C(Br)CC/C=C/Cl,124 ± 3

---

isomer,energy
[SiH3]C1=CCC[SiH2]1,0
[SiH2]=C1CCC[SiH2]1,86 ± 2
[SiH3][C@]12C[C@H]1C[SiH2]2,97 ± 2
C=CCC(=[SiH2])[SiH3],181 ± 2
[SiH2]=C1CC1C[SiH3],243 ± 2

---

isomer,energy
C=CC1=CC/C1=C/C,0
C=C[C@]12C[C@@H]3C[C@H]1[C@@H]32,67 ± 1
C=CC1=C2CCC2C1,109 ± 1
C/C=C1/CC2CC=C12,132 ± 1
CCC1=C2C=CC2C1,166 ± 1

---

isomer,energy
O=BCCN=C=O,0
OC1=NC=CBO1,32 ± 2
O=C1N=CCBO1,61 ± 2
[C-]#[N+]C(=O)OBC,166 ± 2

---

isomer,energy
BCC(C)CC(B)=C=S,0
BCC(C)CSC1=CB1,9 ± 3
BC#CSCC(C)CB,46 ± 3
BCC1CC2C(=[BH2-])[S+]2C1,85 ± 3
B[C@H]1BC[C@H](C)CS[C]1,94 ± 3